Calculated reactions (gas phase, electronic energies; closed-shell steps only)

From C[C@@]1(CS)C(=O)C[C@H]1O

| product | barrier (kcal/mol) |
|---|---|
| C=C(O)C(C)(C=O)CS | 38.1 ± 0.6 |
| C/C(=C\O)CS.C=C=O | 46.3 ± 0.6 |
| C=CO.CC(=C=O)CS | 46.9 ± 0.6 |
| C[C@@H](O)[C@]1(C)CSC1=O | 63.5 ± 0.7 |
| C[C@]1(S)C[C@H](O)CC1=O | 75.2 ± 2.1 |
| CC(CS)C(=O)CC=O | 78.8 ± 0.7 |
| CC(=O)C(C)(C=O)CS | 79.4 ± 0.6 |
| C=S.C[C@H]1C(=O)C[C@H]1O | 85.2 ± 0.6 |

From C=C(C)SC(C)C(C)=S

| product | barrier (kcal/mol) |
|---|---|
| C/C=C(\C)SCC(C)=S | 16.0 ± 0.6 |
| C/C=C(/C)SCC(C)=S | 21.6 ± 0.6 |
| C=C1CS[C@@H](C)[C@@H](C)S1 | 36.7 ± 0.7 |
| C=CC(C)=S.CC(C)=S | 44.0 ± 0.6 |
| CC1=C(C)SC(C)(C)S1 | 49.5 ± 0.7 |
| C=C(C)S/C(C)=C(\C)S | 61.1 ± 0.6 |
| C#CC.CC(=S)C(C)S | 88.1 ± 0.7 |
| C=C=C.CC(=S)C(C)S | 88.3 ± 0.6 |

From CC1=C(C)C(C)CN1

| product | barrier (kcal/mol) |
|---|---|
| CC1=NCC(C)=C1C.[H][H] | 65.4 ± 0.6 |
| CC(=N)[C@@]1(C)C[C@H]1C | 72.0 ± 2.1 |
| CC(=N)C(C)=C(C)C | 77.9 ± 0.6 |
| C.CC1=CCN=C1C | 78.2 ± 0.6 |
| C[C@H]1[C@]2(C)CN[C@]12C | 79.4 ± 2.1 |

From ONCC1CC1

| product | barrier (kcal/mol) |
|---|---|
| N=CC1CC1.O | 60.5 ± 0.4 |
| OCNC1CC1 | 87.4 ± 0.4 |
| OCCC1CN1 | 92.5 ± 2.2 |